Calculated reaction energies (gas phase, no zero-point energy; reactants and products apart; closed-shell steps only; machine-learned potential, ±0.6 kcal/mol)

Reactant: FC1CCSS1.OCC[SiH3]
Product: OCC[SiH2]F.[CH-]1CCS[SH+]1
Reaction energy: -3 kcal/mol

Reactant: FC1CCSS1.OCC[SiH3]
Product: OCC[SiH2]SSCCCF
Reaction energy: -32 kcal/mol

---

Reactant: CC[SiH](O)C#CCN
Product: CC.NCC#C[SiH]=O
Reaction energy: 43 kcal/mol

Reactant: CC[SiH](O)C#CCN
Product: CC[SiH]1O/C1=C/CN
Reaction energy: 29 kcal/mol

Reactant: CC[SiH](O)C#CCN
Product: C#C[SiH](O)CC.C=N
Reaction energy: 26 kcal/mol

Reactant: CC[SiH](O)C#CCN
Product: NCC1=C[SiH](O)CC1
Reaction energy: -22 kcal/mol

Reactant: CC[SiH](O)C#CCN
Product: CC.NC=C=C=[SiH]O
Reaction energy: 56 kcal/mol

Reactant: CC[SiH](O)C#CCN
Product: CC[SiH](O)/C=C1\CN1
Reaction energy: 13 kcal/mol

---

Reactant: CC(CCO)(O[SiH3])C(=O)F
Product: CC1(O[SiH3])CCOC1=O.F
Reaction energy: -3 kcal/mol

Reactant: CC(CCO)(O[SiH3])C(=O)F
Product: CC(C=O)(CCO)O[SiH2]F
Reaction energy: -43 kcal/mol

Reactant: CC(CCO)(O[SiH3])C(=O)F
Product: C[C@@]1(CCO)O[SiH2]O[C@@H]1F
Reaction energy: -32 kcal/mol

Reactant: CC(CCO)(O[SiH3])C(=O)F
Product: CCC(C)(O[SiH2]O)C(=O)F
Reaction energy: -52 kcal/mol

Reactant: CC(CCO)(O[SiH3])C(=O)F
Product: C=C(CCO)C(=O)F.O[SiH3]
Reaction energy: 13 kcal/mol

Reactant: CC(CCO)(O[SiH3])C(=O)F
Product: C=CC(C)(O[SiH3])C(=O)F.O
Reaction energy: 13 kcal/mol

---

Reactant: C=C(CC)C(Cl)CF
Product: C=C(/C=C/F)CC.Cl
Reaction energy: 14 kcal/mol

Reactant: C=C(CC)C(Cl)CF
Product: C=C(/C=C\F)CC.Cl
Reaction energy: 15 kcal/mol

Reactant: C=C(CC)C(Cl)CF
Product: C=C(Cl)C(=C)CC.F
Reaction energy: 9 kcal/mol

Reactant: C=C(CC)C(Cl)CF
Product: CC[C@@]1(CF)C[C@H]1Cl
Reaction energy: 7 kcal/mol

Reactant: C=C(CC)C(Cl)CF
Product: C=C(CC)CC(F)Cl
Reaction energy: -2 kcal/mol

Reactant: C=C(CC)C(Cl)CF
Product: C#CC(Cl)CF.CC
Reaction energy: 40 kcal/mol